Calculated relative energies of isomers, kcal/mol (gas phase, no zero-point energy; best shapes found; machine-learned potential, ±0.6 kcal/mol)

isomer,energy
COC(C)(C)/N=C(/C)N,0.0
COC(C)(C)NC(C)=N,3.5
C=C(N)NC(C)(C)OC,11.7
C=C([NH-])[NH2+]C(C)(C)OC,50.6
C=C([NH3+])[N-]C(C)(C)OC,52.9